Calculated reaction energies (electronic energies, gas phase; reactants and products apart; machine-learned potential, ±0.6 kcal/mol)

NC1SCNC1=S

| product | reaction energy (kcal/mol) | kind |
|---|---|---|
| NC1SCN=C1S | +5.6 | [1,3] hydrogen shift |
| N=CC(=S)NCS | +9.8 |  |
| S[C@@]12NCS[C@@H]1N2 | +33.3 |  |
| NC1[SH+]CN=C1[S-] | +44.1 | hydrogen shift |
| N/C=C(\S)NC=S | +13.3 |  |

* * *

CSC1(CC(C)C)CCC1=O

| product | reaction energy (kcal/mol) | kind |
|---|---|---|
| C=S.CC(C)CC1=C(O)CC1 | +41.3 |  |
| C=C.CSC(=C=O)CC(C)C | +28.7 | retro-[2+2] cycloaddition |
| C=C(CC(C)C)SC.C=C=O | +25.1 | retro-[2+2] cycloaddition |
| CSC(CC=C=O)CC(C)C | +5.1 |  |

* * *

FC#CN1C=C1.P/C=C/CC=S

| product | reaction energy (kcal/mol) | kind |
|---|---|---|
| FC#CN1C[C@@H]1[C@H](P)/C=C\C=S | -71.3 | addition |